Lowest calculated barriers found (gas phase, electronic energies; products apart, ions in contact; from a machine-learned potential)

product, barrier, reaction energy (kcal/mol)

From CC(O)(O)CCl
CC(=O)CCl.O	46.6 ± 0.4	10.9 ± 0.4
CC(=O)CO.Cl	54.4 ± 0.4	13.1 ± 0.4
CCC(O)(O)Cl	64.0 ± 0.4	-1.2 ± 0.4
C/C(O)=C/Cl.O	67.5 ± 0.4	16.7 ± 0.4
C=C(O)CCl.O	69.2 ± 0.4	21.1 ± 0.4
CC1(O)CO1.Cl	69.5 ± 0.4	33.4 ± 0.4
CC(=O)O.CCl	78.8 ± 0.4	-0.3 ± 0.4
C.O=C(O)CCl	82.9 ± 0.4	2.0 ± 0.4

From N#CC1=C(O)CCO1
N=C=C1OCCC1=O	44.0 ± 0.6	15.5 ± 0.6
N#CC(=O)C1(O)CC1	56.3 ± 2.1	6.9 ± 0.6
CCOC(=C=O)C#N	90.1 ± 0.6	19.0 ± 0.6
N=C=C1OCC=C1O	100.2 ± 0.6	28.6 ± 0.6

From O=[N+]([O-])CC(O)(O)OC(F)(F)F
F.O=C(F)F.O=C(O)C[N+](=O)[O-]	31.2 ± 0.8	9.0 ± 0.8
O=C(F)F.O=C(O)C[N+](=O)O.[F-]	43.9 ± 0.8	39.7 ± 0.8
O.O=C(C[N+](=O)[O-])OC(F)(F)F	47.7 ± 0.8	9.1 ± 0.8
O=NOCC(O)(O)OC(F)(F)F	69.5 ± 0.8	2.4 ± 0.8

From COCC(O)(O)B(O)O
COCC(=O)B(O)O.O	46.4 ± 0.6	13.1 ± 0.6
C=C(O)O.COB(O)O	50.8 ± 0.6	-16.4 ± 0.6
COC(O)(CO)B(O)O	84.0 ± 0.6	3.5 ± 0.6
COCC(=O)O.OBO	85.5 ± 0.6	7.5 ± 0.6
COB(O)C(O)(O)CO	94.2 ± 0.6	1.2 ± 0.6